Computed barriers for different R in [R]CF with methylenetrimethylphosphorane (gas phase, no zero-point energy; relative to separate molecules; lowest routes found; ±0.03 eV)

R = oxiranyl: C=P(C)(C)C.FCC1CO1 → CP(C)(C)(F)CCC1CO1

| R | barrier (eV) | reaction energy (eV) |
|---|---|---|
| oxiranyl | 1.18 | -2.12 |
| cyano | 1.68 | -2.39 |
| mercapto | 2.00 | -2.11 |
| 4-fluorophenyl | 2.03 | -2.15 |
| fluoromethyl | 2.10 | -2.11 |
| H | 2.17 | -2.12 |
| methyl | 2.25 | -1.99 |
| allyl | 2.27 | -2.02 |